Isomers by computed energy, kcal/mol (gas phase, electronic energies; best shapes found; from a machine-learned potential, ±0.6 kcal/mol)

CCC(=C=O)/C(C)=C\Br < CCOC#C/C(C)=C\Br < CC(=C=C1OC1C)CBr
0.0, 35.4, 39.8

COC1CCNC=N1 < C/C=N/C/N=C/OC < C=CNC/N=C/OC < C=NC(CC=N)OC
0.0, 14.2, 18.7, 23.5

CN1CN(CN=O)CO[SiH]1N < C[SiH](N)NCN(C=O)CN=O < CN(CN(C=O)CN=O)[SiH2]N
0.0, 3.9, 21.5

C=NCCOCNC < C=NCOCCNC < CN1CCOCN1C < C=CN(C)N(C)CO
0.0, 3.7, 8.7, 15.0

C[C@@H](NC=O)[C@@](C)(N)O < C[C@@H](N)[C@@](C)(N)OC=O < C[C@H]1N[C@H](O)O[C@]1(C)N < CC(=N)C(C)NC(O)O < C=C(N)C(C)NC(O)O < C=C[C@@](C)(N)O[C@H](N)O
0.0, 4.5, 8.7, 20.4, 21.9, 29.2

O=C1CCC(CCl)N1 < OC1=NC(CCl)CC1 < CCC(CCl)N=C=O < NC(=O)C/C=C\CCl < OC1=CCC(CCl)N1 < NC(CCl)CC=C=O
0.0, 11.0, 11.5, 14.7, 27.0, 35.8